Isomers, calculated energies in kcal/mol (gas phase, no zero-point energy; best shapes found; ±0.6 kcal/mol)

N#CSCC=N  0
C=CNN=C=S  26
N=NC1=CCS1  36
C1SC2=NNC12  66
SCC1C2=NN21  94

---

CC1CCC(=O)NP1C  0
CP(C)C1CCC(=O)N1  10
CCC(N=C=O)P(C)C  20
CCC(=O)/N=C/P(C)C  31
CP(C)C(=N)CCC=O  38
CP(C)C(N)CC=C=O  46